Loss of water, calculated (gas phase, no zero-point energy; products apart; closed-shell steps only; from a machine-learned potential)

reaction energy, barrier in kcal/mol
O=CC1=CC(O)(O)OC1 | O.O=CC1=CC(=O)OC1 | -3.0 ± 0.4 | 39.9 ± 0.4
C[C@@H]1CN=NS[C@]1(O)S | CC1CN=NSC1=S.O | 4.5 ± 0.6 | 40.9 ± 0.6
CCCNCO | C=NCCC.O | 11.0 ± 0.4 | 54.2 ± 0.4
CC=C=C1CNC1O | CC=C=C1C=NC1.O | 13.7 ± 0.6 | 56.4 ± 0.6
NC(O)CNO | N/C=C\NO.O | 17.1 ± 0.4 | 58.9 ± 0.4
CC/C(CNO)=C(/C)C(N)=S | CC/C(C=N)=C(/C)C(N)=S.O | -28.6 ± 0.8 | 60.0 ± 0.8
C=C=C(F)C(C)(C)O | C#CC(F)=C(C)C.O | 10.3 ± 0.6 | 71.1 ± 0.7
CSC[C@@](C)(N)[C@@H](C)O | C=CC(C)(N)CSC.O | 17.9 ± 0.6 | 73.4 ± 0.6
CCC(O)(F)CCCl | CC/C(F)=C\CCl.O | 24.3 ± 0.6 | 74.7 ± 0.6
C/C=C(N)/C=C(/O)OC | C/C=C(\N)C#COC.O | 41.3 ± 0.6 | 87.3 ± 0.6